Easiest reactions found, calculated (gas phase, no zero-point energy; reactants and products apart; closed-shell steps only; from a machine-learned potential)

Reactions of COCN1CCO1
  C=NCOC.C=O   reaction energy -95 ± 2 kJ/mol; barrier 157 ± 9 kJ/mol


Reactions of CSCNOC(C)=O
  CC(=O)O.CSC=N   reaction energy -111 ± 2 kJ/mol; barrier 185 ± 2 kJ/mol
  C=NOC(C)=O.CS   reaction energy 80 ± 2 kJ/mol; barrier 269 ± 2 kJ/mol


Reactions of C=C1SB1CC(C)(C)S
  C=CSB1CC(C)(C)S1   reaction energy -121 ± 3 kJ/mol; barrier 126 ± 3 kJ/mol
  C=CCC(C)(S)C[B-]#[S+]   reaction energy -76 ± 3 kJ/mol; barrier 246 ± 3 kJ/mol
  C.C=C1SB1CC(C)=S   reaction energy 69 ± 3 kJ/mol; barrier 372 ± 9 kJ/mol
  C=C1SB1C.CC(C)=S   reaction energy 73 ± 3 kJ/mol; barrier 403 ± 3 kJ/mol


Reactions of C[C@]12C[C@@H](O)C[C@H](O1)O2
  CC(=O)CC(O)CC=O   reaction energy -57 ± 2 kJ/mol; barrier 132 ± 2 kJ/mol
  C[C@H]1O[C@@](C)(CC=O)O1   reaction energy 25 ± 2 kJ/mol; barrier 373 ± 2 kJ/mol
  CC1(C)OC(CC=O)O1   reaction energy 26 ± 2 kJ/mol; barrier 374 ± 2 kJ/mol


Reactions of CC(=O)CCNOC(C)=O
  CC(=O)CC=N.CC(=O)O   reaction energy -95 ± 3 kJ/mol; barrier 189 ± 3 kJ/mol
  CC(=O)ONC/C=C(/C)O   reaction energy 29 ± 3 kJ/mol; barrier 309 ± 3 kJ/mol
  C=C=O.CC(=O)CCNO   reaction energy 159 ± 3 kJ/mol; barrier 329 ± 3 kJ/mol


Reactions of CC1CC=C(O)C1=O
  CC1CCC(=O)C1=O   reaction energy 19 ± 1 kJ/mol; barrier 330 ± 1 kJ/mol
  CC1=C(O)C(O)=CC1   reaction energy 59 ± 1 kJ/mol; barrier 339 ± 2 kJ/mol
  CC1C=CC(O)=C1O   reaction energy 85 ± 1 kJ/mol; barrier 430 ± 1 kJ/mol


Reactions of CNOC(C)=O
  CC(=O)[NH+](C)[O-]   reaction energy 121 ± 2 kJ/mol; barrier 155 ± 2 kJ/mol
  C=N.CC(=O)O   reaction energy -82 ± 2 kJ/mol; barrier 183 ± 2 kJ/mol
  C=C(O)ONC   reaction energy 107 ± 2 kJ/mol; barrier 315 ± 2 kJ/mol


Reactions of COC12COC(=N1)S[SiH2]2
  COC12COC(=S)[NH+]1[SiH-]2   reaction energy -65 ± 3 kJ/mol; barrier 178 ± 3 kJ/mol


Reactions of COC(S)=C(N)N
  COC([S-])C(N)=[NH2+]   reaction energy 15 ± 2 kJ/mol; barrier 150 ± 2 kJ/mol
  CO.NC(N)=C=S   reaction energy 127 ± 2 kJ/mol; barrier 184 ± 2 kJ/mol
  COC(=S)C(=N)N.[H][H]   reaction energy 52 ± 2 kJ/mol; barrier 222 ± 2 kJ/mol


Reactions of CCNC(N)(C=S)OC
  CCNC(=[NH2+])C([S-])OC   reaction energy -22 ± 3 kJ/mol; barrier 59 ± 3 kJ/mol
  CCN1[C@@H](S)[C@]1(N)OC   reaction energy 45 ± 3 kJ/mol; barrier 169 ± 3 kJ/mol
  CCNC(=N)C=S.CO   reaction energy 16 ± 3 kJ/mol; barrier 172 ± 3 kJ/mol
  CCNC.NC(=O)C=S   reaction energy -31 ± 3 kJ/mol; barrier 273 ± 3 kJ/mol
  C=C.COC(N)(N)C=S   reaction energy 80 ± 3 kJ/mol; barrier 315 ± 3 kJ/mol


Reactions of C[C@@H]1PC[C@@H]1N.NOC1CSN1
  C[C@H](N)[C@@H](N)CPO[C@H]1CSN1   reaction energy -270 ± 4 kJ/mol; barrier 318 ± 9 kJ/mol


Reactions of O=C=C(S)C1=C(Cl)CCO1
  O=C1C(S)=C2OCCC12Cl   reaction energy 24 ± 3 kJ/mol; barrier 116 ± 3 kJ/mol
  O=C1SC1C1=C(Cl)CCO1   reaction energy -5 ± 3 kJ/mol; barrier 194 ± 3 kJ/mol
  O=C=C1S[C@@]12OCC[C@H]2Cl   reaction energy 47 ± 3 kJ/mol; barrier 233 ± 3 kJ/mol
  O=CC(=S)C1=C(Cl)CCO1   reaction energy 8 ± 3 kJ/mol; barrier 242 ± 9 kJ/mol